Computed reactions, easiest found (gas phase, electronic energies; products apart)

Start: C=CC(C)O/C(C)=C/CC
* C/C=C\CC(CC)C(C)=O, activation energy 32.2 ± 0.4 kcal/mol, ΔE -22.4 ± 0.4 kcal/mol  ([3,3] sigmatropic shift)
* C=CC=C.CCCC(C)=O, activation energy 40.6 ± 0.4 kcal/mol, ΔE -0.8 ± 0.4 kcal/mol  (loss of butadiene)

---

Start: C=NCC(C)(O)S
* C=NCC(C)=S.O, activation energy 39.0 ± 0.5 kcal/mol, ΔE +14.0 ± 0.5 kcal/mol  (loss of water)
* C=NC.CC(O)=S, activation energy 43.7 ± 0.5 kcal/mol, ΔE +10.3 ± 0.5 kcal/mol
* C=NCC(C)=O.S, activation energy 47.1 ± 0.5 kcal/mol, ΔE +11.2 ± 0.5 kcal/mol  (loss of hydrogen sulfide)
* C=NC.CC(=O)S, activation energy 51.1 ± 0.5 kcal/mol, ΔE +8.4 ± 0.5 kcal/mol
* C=N/C=C(/C)O.S, activation energy 52.5 ± 0.5 kcal/mol, ΔE +11.5 ± 0.5 kcal/mol  (loss of hydrogen sulfide)
* C.C=NCC(O)=S, activation energy 89.8 ± 2.1 kcal/mol, ΔE +9.7 ± 0.5 kcal/mol  (loss of methane)

---

Start: O=C(F)C(O)Cl
* O=CC(O)(F)Cl, activation energy 37.6 ± 0.5 kcal/mol, ΔE +10.7 ± 0.4 kcal/mol
* F.O=CCl.[C-]#[O+], activation energy 43.2 ± 0.4 kcal/mol, ΔE +13.8 ± 0.4 kcal/mol
* Cl.O=CC(=O)F, activation energy 47.2 ± 0.4 kcal/mol, ΔE +15.0 ± 0.4 kcal/mol  (loss of hydrogen chloride)
* F.O=C=C(O)Cl, activation energy 73.5 ± 0.4 kcal/mol, ΔE +43.9 ± 0.4 kcal/mol  (loss of hydrogen fluoride)